Isomers, calculated energies in kcal/mol (electronic energies, gas phase; best shapes found; machine-learned potential, ±0.6 kcal/mol)

C=C[C@@H](O)[C@]1(C)CC=N1 < C=C1CCN1O/C=C/C < C=C[C@H]1ON2CC[C@@]12C < C/C=C/ON1CC=C1C < C=C=CC1(C)CCN1O
0, 41, 43, 44, 45

C=C(S)CC(=O)PF ≈ OC1(F)CC(=S)CP1 < C=C(S)CPC(=O)F < FC1OCC(=S)CP1 < C=C(S)COC(F)=P
0, 0, 2, 13, 33

CC1COC=CC1=O < CCCOC=C=C=O < C#CC(=O)C(C)CO < C#C[C@H](O)[C@@H](C)C=O ≈ C#C[C@H](O)[C@H](C)C=O < CC1COC=C=C1O
0, 34, 35, 40, 40, 50

C[C@H]1CCCC(=O)[C@@H]1S < C[C@H]1CCCC(=O)[C@H]1S < CC1CCCC(O)=C1S < CCCC(C)C(S)=C=O < C=C[C@H](C)[C@H](S)C(=C)O
0, 1, 5, 26, 35

NO/C(=C/C(=O)F)C(=O)F < NO/C(C(=O)F)=C(\F)C=O < NOC1=C(F)OC(=O)C1F < NOC(C(=O)F)C(F)=C=O
0, 22, 25, 36

CCC1=NC(=N)SCO1 < C/C=C1/N=C(NS)CO1 < CCC1=N/C(=[NH+]\[S-])CO1 < CCC1=NC2(CO1)NS2
0, 15, 16, 17